Isomers by computed energy, kcal/mol (gas phase, electronic energies; best shapes found)

isomer,energy
C=C(C)CC/C(F)=N/O,0.0
C=C(CC)C/C(F)=N/O,0.6 ± 0.6
C[C@@H]1C[C@@H]1C/C(F)=N/O,8.1 ± 0.6

isomer,energy
ClC1=NCC(C2=CC2)=C=N1,0.0
C=N/C(Cl)=N\C#CC1=CC1,1.9 ± 0.8
C=N/C(Cl)=N\C=C=C1C=C1,6.0 ± 0.8
C=N[C@@]1(Cl)N=C=C=C2C[C@H]21,35.1 ± 0.8

isomer,energy
CC1=NCCC(N)C1,0.0
C=C/N=C(/C)CCN,22.1 ± 0.6
C/C=N\C(C)=C\CN,23.5 ± 0.6

isomer,energy
CC1C(O)=NC(C#N)=C1CBr,0.0
CC1=C(CBr)C(C#N)=NC1O,12.5 ± 0.8
CC1(O)C=NC(C#N)=C1CBr,17.1 ± 0.8
C/C=C(CBr)/C(C#N)=N\C=O,24.6 ± 0.8
C/C(C=O)=C(\CBr)C(=N)C#N,24.6 ± 0.8

isomer,energy
CO[C@@H]1C[C@H](Cl)N=C1C(C)=S,0.0
C=C(S)C1=N[C@@H](Cl)C[C@H]1OC,1.8 ± 0.8
COC1CC(Cl)=[NH+]/C1=C(\C)[S-],17.9 ± 0.8
C/[O+]=C1\C[C@H](Cl)N=C1[C@@H](C)[S-],41.2 ± 2.1

isomer,energy
CC(=O)N1[SiH2]N(C)CC1O,0.0
CC(=O)N[SiH2]N(C)CC=O,3.9 ± 0.7
C/C(O)=N\[SiH2]N(C)CC=O,19.6 ± 0.7
C/C(O)=N/[SiH2]N(C)/C=C\O,24.4 ± 0.7